Isomers, calculated energies in eV (gas phase, electronic energies; best shapes found)

CC(=N)C(C)C(C)=C=O ≈ CC1=[NH+]C([O-])=C(C)C1C < C=C1C(=O)[C@](C)(N)[C@H]1C
0.00, 0.00, 0.16 ± 0.03

COC1C(=O)CCC1=C=S < COC1=C(O)CCC1=C=S < C=C1OC(=S)C(=C)C1OC < COC1C(=C=S)CC=C1O < C=[O+]C1C(=O)CC/C1=C\[S-] < CO[C@H]1C([O-])=CC[C@H]1C#[S+] < COC1C(=C=[SH+])CC=C1[O-]
0.00, 0.15 ± 0.03, 0.17 ± 0.03, 0.30 ± 0.03, 1.90 ± 0.09, 2.23 ± 0.09, 2.77 ± 0.09

C/C=C/C(N)=C1\NC1=O < C/C=C/C(=N)C(=N)[C]O < C/C=C/C(=N)C1=C(O)N1
0.00, 1.11 ± 0.03, 1.41 ± 0.03

CC(S)(Cl)/C=C/C1(C)CC1 < C[C@](S)(Cl)C[C@H]1CC12CC2 < C[C@H](C[C@@](C)(S)Cl)C1=CC1 < CC(S)(Cl)CCCC1=CC1
0.00, 0.59 ± 0.03, 1.08 ± 0.03, 1.09 ± 0.03

C=C(C)NCC=O < CC1(C)NC1C=O < C[C@]12C[C@H](O)[C@H]1N2 < CC1=[NH+][CH-]C(O)C1
0.00, 0.25 ± 0.02, 1.07 ± 0.02, 1.17 ± 0.02

CC/C(Cl)=C/C(C)=N < CC(=N)CC1(Cl)CC1 < C/C(N)=C\C1(Cl)CC1 < CCC1(Cl)C=C(C)N1 < CC[C@H](Cl)[C@@H]1N=C1C
0.00, 0.41 ± 0.02, 0.51 ± 0.02, 0.64 ± 0.02, 0.86 ± 0.02

C#CC(C)CCC=O < C#CC(C)C/C=C/O < CC1=C=COCCC1 < CC1=C=CC(O)CC1
0.00, 0.39 ± 0.01, 0.55 ± 0.01, 0.66 ± 0.01

C=C(CC(S)CO)C(=O)OC < CO[C@]1(O)OC[C@@H]2C[C@@]1(C)S2 < C=C1C[C@H](S)CO[C@@]1(O)OC < C=C(S)CC(=C)C(O)(O)OC < CO[C@]12OC[C@@H](S)C[C@@]1(C)O2 < C=C(CC=S)C(O)(OC)OC
0.00, 0.22 ± 0.03, 0.30 ± 0.03, 0.73 ± 0.03, 0.74 ± 0.03, 1.27 ± 0.03

[SiH3]OCN=C=S < N#CC(S)O[SiH3] < O=C/C(S)=N\[SiH3] < [C-]#[N+]C(S)O[SiH3] < [SiH3]OC1NC1=S < [SiH3]OC1N=C1S
0.00, 0.32 ± 0.02, 0.81 ± 0.02, 1.13 ± 0.02, 1.40 ± 0.02, 1.44 ± 0.02

CC1CO/C1=C/C(=N)O < CC(C#CC(N)=O)CO < CC(C#CC(=N)O)CO < CC(=C=C=C(N)O)CO < NC(O)=C=C1CC1CO
0.00, 0.06 ± 0.03, 0.54 ± 0.03, 1.26 ± 0.03, 1.94 ± 0.03